Isomers by computed energy, kJ/mol (gas phase, electronic energies; best shapes found; ±2 kJ/mol)

C=C(C)C(O)C(C)=N  0
CC(=N)C/C(C)=C/O  7
C=C(CO)CC(C)=N  24
C=C1C[C@@](C)(N)[C@H]1O  53
C=C(C=O)C[C-](C)[NH3+]  239

C/C=C\SC1=C[SiH](CC)CO1  0
C=C[C@@H]1SC=C1[Si@H](CC)CO  60
C/C=C\SC#C[SiH](CC)CO  88

CC1=N/C(=C/S)CC1  0
CC1CCC(C=S)=N1  14
CC1CCC(=C=S)N1  81

CCPCCC#C[SiH3]  0
CC=C=C([SiH3])CCP  30
CCC1=C(CCP)[SiH2]1  33